Isomers, calculated energies in kcal/mol (gas phase, no zero-point energy; best shapes found; machine-learned potential, ±0.8 kcal/mol)

C=COC(/C=C/C=O)S(C)=O  0.0
C=CO/C=C\C(C=O)S(C)=O  1.1
C=CO/C=C/C(C=O)OSC  5.8
[CH2-][S+]1OCCOC1/C=C/C=O  20.8
C[S+]1OCCO/C1=C/C=C/[O-]  21.6
C=CO/C(=C/C=C/[O-])[S+](C)O  22.8
C=COC(/C=C/C=O)[S+]([CH2-])O  30.8